Calculated reactions and barriers (gas phase, no zero-point energy; products apart; closed-shell steps only)

reactant: C=C1C(=C)[C:2](C=[O:3])(CC)[SiH2:1]1
product: C=C1C(=C)[C:2](CC)=C[O:3][SiH2:1]1
bonds: broken Si1–C2; formed Si1–O3
barrier: 27.3 ± 0.7 kcal/mol
reaction energy: -38.1 ± 0.7 kcal/mol

reactant: C=C1C(=[CH2:1])[SiH2:2][C:3]1(C=[O:4])CC
product: C=C1C(=[SiH2:2])[CH2:1][O:4]C=[C:3]1CC
bonds: broken Si2–C3; formed C1–O4
barrier: 53.0 ± 0.7 kcal/mol
reaction energy: 14.9 ± 0.7 kcal/mol

reactant: C=C1[SiH2][C:1](C=O)([CH2:2][CH3:3])C1=[CH2:4]
product: C=C1[SiH2][C:1](C=O)=C1[CH3:4].[CH2:2]=[CH2:3]
bonds: broken C1–C2, C3–H5; formed C4–H5
barrier: 54.3 ± 0.7 kcal/mol
reaction energy: 19.3 ± 0.7 kcal/mol


reactant: CO[C@:2]1(C(O)=[CH2:1])[C@H](O)N[NH:3]1
product: CO[C:2]1=C(O)[CH2:1][NH:3]NC1O
bonds: broken C2–N3; formed C1–N3
barrier: 48.9 ± 2.1 kcal/mol
reaction energy: -15.9 ± 0.7 kcal/mol

reactant: C=C(O)[C@]1(OC)N[NH:1][C@H:2]1[OH:3]
product: C=C(O)C(N[NH2:1])(OC)[CH:2]=[O:3]
bonds: broken N1–C2, O3–H4; formed N1–H4
barrier: 50.6 ± 0.7 kcal/mol
reaction energy: -4.8 ± 0.7 kcal/mol

reactant: C=C(O)[C@@:1]1([O:2]C)[C@H](O)N[NH:3]1
product: C=C(O)[C:1]1=[N:3]NC1O.C[OH:2]
bonds: broken C1–O2, N3–H4; formed O2–H4
barrier: 57.5 ± 0.7 kcal/mol
reaction energy: 15.1 ± 0.7 kcal/mol

reactant: C=C(O)[C@]1(OC)N[NH:1][C@H:2]1[OH:3]
product: C=C(O)C1(OC)N[N:1]=[CH:2]1.[OH2:3]
bonds: broken N1–H4, C2–O3; formed O3–H4
barrier: 66.5 ± 0.7 kcal/mol
reaction energy: 14.5 ± 0.7 kcal/mol

reactant: CO[C@@]1(C(=[CH2:1])[OH:2])NN[C@H]1O
product: CO[C@@]1(C([CH3:1])=[O:2])NN[C@H]1O
bonds: broken O2–H3; formed C1–H3
barrier: 68.0 ± 0.7 kcal/mol
reaction energy: -11.7 ± 0.7 kcal/mol

reactant: CO[C@@:2]1(C(O)=[CH2:1])NN[C@H:3]1[OH:4]
product: CO/[C:2](NN[CH:3]=[O:4])=C(\O)[CH3:1]
bonds: broken C2–C3, O4–H5; formed C1–H5
barrier: 71.6 ± 0.7 kcal/mol
reaction energy: -24.0 ± 0.7 kcal/mol


reactant: O=C(Br)[C:1]1(C#CO)N=C[CH2:2]1
product: O=C(Br)/[C:1](C#CO)=N\C=[CH2:2]
bonds: broken C1–C2
barrier: 27.0 ± 0.7 kcal/mol
reaction energy: -5.6 ± 0.7 kcal/mol

reactant: Br[C:2](C1([C:3]#C[OH:4])CC=N1)=[O:1]
product: Br[C@@:2]1([OH:1])[C@]2(CC=N2)[C:3]1=C=[O:4]
bonds: broken O4–H5; formed O1–H5, C2–C3
barrier: 38.9 ± 0.8 kcal/mol
reaction energy: 3.7 ± 0.7 kcal/mol

reactant: O=C(Br)[C:1]1(C#C[OH:2])CC=[N:3]1
product: O=C(Br)[C:1](=C=C=[O:2])CC=[NH:3]
bonds: broken C1–N3, O2–H4; formed N3–H4
barrier: 42.2 ± 0.7 kcal/mol
reaction energy: -29.4 ± 0.7 kcal/mol

reactant: O=C(Br)C1([C:1]#C[OH:2])CC=N1
product: O=C(Br)C1([CH:1]=C=[O:2])CC=N1
bonds: broken O2–H3; formed C1–H3
barrier: 61.3 ± 0.7 kcal/mol
reaction energy: -32.0 ± 0.7 kcal/mol

reactant: O=C(Br)C1([C:1]#C[OH:2])C[CH:3]=[N:4]1
product: O=C(Br)C12C[CH2:3][N:4]1[C:1]2=C=[O:2]
bonds: broken O2–H5; formed C1–N4, C3–H5
barrier: 67.7 ± 0.7 kcal/mol
reaction energy: -2.6 ± 0.7 kcal/mol


reactant: C=CC[CH:2](C=[CH2:1])[S:3]/C=[CH:4]/[SiH3]
product: C=CC/[CH:2]=C\[CH2:1][CH:4]([SiH3])C=[S:3]
bonds: broken C2–S3; formed C1–C4
barrier: 27.3 ± 0.7 kcal/mol
reaction energy: -0.6 ± 0.7 kcal/mol

reactant: [SiH3]/C=C/S[CH:2](C=[CH2:1])[CH2:3]C=[CH2:4]
product: [SiH3]/C=C/S/[CH:2]=C/[CH2:1][CH2:4]C=[CH2:3]
bonds: broken C2–C3; formed C1–C4
barrier: 37.3 ± 0.7 kcal/mol
reaction energy: -0.4 ± 0.7 kcal/mol

reactant: C=C[CH:1]([S:2]/C=[CH:3]/[SiH3])[CH2:4]C=C
product: C=C/[CH:1]=[CH:4]/C=C.[SiH3][CH2:3]C=[S:2]
bonds: broken C1–S2, C4–H5; formed C3–H5
barrier: 44.2 ± 0.7 kcal/mol
reaction energy: 13.1 ± 0.7 kcal/mol

reactant: C=CC[CH:2](C=[CH2:1])[S:3]/[CH:4]=C/[SiH3]
product: C=CC/[CH:2]=C\[CH3:1].[SiH3]C=[C:4]=[S:3]
bonds: broken C2–S3, C4–H5; formed C1–H5
barrier: 45.0 ± 0.7 kcal/mol
reaction energy: 17.6 ± 0.7 kcal/mol

reactant: C=CC[CH:2](C=[CH2:1])S/[CH:3]=[CH:4]/[SiH3]
product: C=CC[C:2]1=C[CH2:1][CH:4]([SiH3])[CH2:3]S1
bonds: broken C2–H5; formed C1–C4, C3–H5
barrier: 62.0 ± 0.7 kcal/mol
reaction energy: -21.3 ± 0.7 kcal/mol